Lowest calculated barriers found (gas phase, electronic energies; products apart)

From O=C1SNC1(Cl)CO
1. O=C(Cl)/C(CO)=[NH+]\[S-]; barrier 1.30 ± 0.02 eV; energy change +0.28 ± 0.02 eV
2. O=C1OCC1(Cl)NS; barrier 2.11 ± 0.03 eV; energy change -0.03 ± 0.02 eV
3. N=C(Cl)CO.O=C=S; barrier 2.37 ± 0.09 eV; energy change -1.05 ± 0.02 eV
4. O[C@@]12OC[C@]1(Cl)NS2; barrier 2.70 ± 0.02 eV; energy change +1.06 ± 0.02 eV